Isomers by computed energy, kJ/mol (electronic energies, gas phase; best shapes found; from a machine-learned potential)

COCBC[N+](=O)[O-] < COCBCON=O < COCB/C=[N+](/[O-])O
0, 20 ± 2, 34 ± 2

OCC/C(=N/O)c1ccc(Cl)cc1 < O=NC(CCO)c1ccc(Cl)cc1 < O=N[C@H]1CCO[C@H]2C=C(Cl)C=C[C@H]12 < O=N[C@H]1CCO[C@@H]2C=C(Cl)C=C[C@H]21
0, 78 ± 4, 167 ± 4, 172 ± 4

NC(=O)B/C=C/CO < NC(=O)BCC1CO1 < N=C(O)BCC1CO1
0, 56 ± 2, 105 ± 2

O=P([O-])(O)OCc1ccc(Cl)cc1 < C=C1C=CC(Cl)=CC1OP(=O)([O-])O < C=C(Cl)/C=C\C1=COP(=O)([O-])OC1 < O=P1(O)O\C=C/C(Cl)=C\C=[C-]\CO1
0, 122 ± 4, 179 ± 4, 474 ± 4

CCCC#N < C=C/N=C/C < C=C=NCC < CC#[N+][CH-]C
0, 93 ± 2, 135 ± 1, 214 ± 1

C=C(C)/C=C1\SC1C < C=C/C=C(\C=C)SC < C=C=C/C(=C\C)SC < C#C/C=C(/CC)SC
0, 1 ± 2, 58 ± 2, 61 ± 2